Lowest calculated barriers found (electronic energies, gas phase; products apart; closed-shell steps only)

reaction, barrier, reaction energy (kcal/mol)
CN(C)C(=O)CB(O)O>>C=C(OB(O)O)N(C)C,29 ± 1,4 ± 1
CN(C)C(=O)CB(O)O>>C[NH+](C)[B-]1(O)CC(=O)O1,53 ± 1,21 ± 1
CN(C)C(=O)CB(O)O>>CN(C)/C(O)=C\B(O)O,63 ± 1,29 ± 1
CN(C)C(=O)CB(O)O>>C[NH+](C)C(=O)C=[B-](O)O,68 ± 1,27 ± 1
CN(C)C(=O)CB(O)O>>C/N=C(\CB(O)O)OC,73 ± 1,20 ± 1
CN(C)C(=O)CB(O)O>>CC(=O)N(C)C.O=BO,79 ± 1,32 ± 1
CN(C)C(=O)CB(O)O>>CN1CC1(O)CB(O)O,90 ± 1,38 ± 1
CC(C)CN(C)C(=O)C[N+](=O)[O-]>>CC(C)CN(C)C(=O)/C=[N+](/[O-])O,61 ± 1,4 ± 1
CC(C)CN(C)C(=O)C[N+](=O)[O-]>>CC(C)CN(C)C(=O)CON=O,63 ± 1,1 ± 1
CC(C)CN(C)C(=O)C[N+](=O)[O-]>>C/N=C(\[O-])C[N+](=O)OCC(C)C,91 ± 1,61 ± 1
CC(C)CN(C)C(=O)C[N+](=O)[O-]>>C=[N+]([O-])OCC(C)C.CN=C=O,92 ± 1,32 ± 1
CC(C)CN(C)C(=O)C[N+](=O)[O-]>>C=[N+]([O-])OC.CC(C)CN=C=O,110 ± 2,32 ± 1
COCN(C)C(C)=O>>C=C(O)N(C)COC,67 ± 1,24 ± 1
COCN(C)C(C)=O>>C=O.CC(=O)N(C)C,72 ± 1,13 ± 1
COCN(C)C(C)=O>>C=C([O-])[NH+](C)COC,74 ± 1,41 ± 1
COCN(C)C(C)=O>>CN1COCC1(C)O,82 ± 1,8 ± 1
COCN(C)C(C)=O>>C=NC(C)=O.COC,89 ± 1,30 ± 1
COCN(C)C(C)=O>>C=NCOC.CC=O,93 ± 1,38 ± 1
CC(=O)CC(=O)N(C)CS(C)=O>>CC(=O)/C=C(\O)N(C)CS(C)=O,45 ± 1,2 ± 1
CC(=O)CC(=O)N(C)CS(C)=O>>[CH2-][S+](O)CN(C)C(=O)CC(C)=O,52 ± 1,28 ± 1
CC(=O)CC(=O)N(C)CS(C)=O>>[CH2-][S+]1CN(C)C(O)(CC(C)=O)O1,52 ± 1,31 ± 1
CC(=O)CC(=O)N(C)CS(C)=O>>CO[S+](C)C/N=C(\[O-])CC(C)=O,79 ± 1,39 ± 1
CC(=O)CC(=O)N(C)CS(C)=O>>C=NCS(C)=O.CC(=O)CC=O,89 ± 1,39 ± 1
CC(=O)CC(=O)N(C)CS(C)=O>>C=NC(=O)CC(C)=O.[CH2-][S+](C)O,93 ± 1,54 ± 1
CN(CO)C(=O)Cc1ccc(C(F)(F)F)cc1>>C=NCO.O[C]Cc1ccc(C(F)(F)F)cc1,105 ± 1,91 ± 1
C#CCC(=O)N(C)CCCl>>C#C/C=C(/O)N(C)CCCl,58 ± 1,20 ± 1
C#CCC(=O)N(C)CCCl>>C#CCC(=O)N(C)C=C.Cl,65 ± 1,17 ± 1
C#CCC(=O)N(C)CCCl>>C#C/C=C(\[O-])[NH+](C)CCCl,69 ± 1,33 ± 1
C#CCC(=O)N(C)CCCl>>CN(CCCl)c1ccco1,70 ± 1,-13 ± 1
C#CCC(=O)N(C)CCCl>>CN(CCCl)C1C=C=CO1,82 ± 1,60 ± 1
C#CCC(=O)N(C)CCCl>>C#CCC=O.C=NCCCl,90 ± 1,39 ± 1